[3,3] sigmatropic shift: 12 computed examples (gas phase, electronic energies; closed-shell steps only)

barrier, reaction energy in kJ/mol
O=C=NC(=S)SC1=C2OC21 → O=C(N=C=S)[C@]12O[C@H]1C2=S: 46 ± 3, -100 ± 3
C=C=C(OC(=C)C)N(C)C → CC(=O)CCC#CN(C)C: 128 ± 3, -75 ± 3
C=C=C(C(=O)N=O)C(C)CC → CCC(C)C#CCON=C=O: 142 ± 9, -12 ± 9
C=CC(C)(CC)OC(=N)SC → CC/C(C)=C\CNC(=O)SC: 144 ± 3, -86 ± 3
C=C1CN/C(=C/O)CO1 → C=C1NCC(=O)CC1O: 151 ± 3, -112 ± 3
C=CCC(C)=C=CCCC → C=CCC(C#CC)CCC: 151 ± 2, 0 ± 2
C=C(F)OC(C)C(=O)CN[SiH3] → C/C=C(/CN[SiH3])OCC(=O)F: 161 ± 3, -20 ± 3
N[C@H]1C(=S)N=NC(=O)[C@H]1F → N/C=C1N=N/C(=C/F)OS/1: 190 ± 3, 70 ± 3
C/C=C\CN(S)C(=O)OCS → C=CC(C)O/C(=N\S)OCS: 229 ± 3, 86 ± 3
C=CNC(C)(C)C(=O)OC → COC(OCC=N)=C(C)C: 251 ± 3, 135 ± 3
OC1=NCC2CC=C12 → C=N[C@]1(O)C2=CC[C@@H]21: 331 ± 2, 301 ± 2
C=C1OC(OC)=CCC1=O → C=CC1(OC)CC(=C=O)O1: 332 ± 2, 163 ± 2